Easiest reactions found, calculated (gas phase, electronic energies; products apart, ions in contact; closed-shell steps only; machine-learned potential)

**C=C(O)C1(Cl)NSC=CO1**

| product | barrier (kJ/mol) | reaction energy (kJ/mol) | kind |
|---|---|---|---|
| C=C(O)C(=N)Cl.O=CC=S | 97 ± 3 | 35 ± 3 | retro-[4+2] cycloaddition |
| C=C(O)/C(Cl)=N/SCC=O | 187 ± 3 | -17 ± 3 |  |
| O=C1C[C@@H]2CSN[C@@]1(Cl)O2 | 233 ± 3 | -98 ± 3 |  |
| C=C1O[C@@H]2CSN[C@@]1(Cl)O2 | 243 ± 3 | -39 ± 3 |  |
| C=C(O)C(=N)OC(Cl)C=S | 273 ± 9 | -1 ± 3 |  |


**CC1=C(Br)C(=N)SNS1**

| product | barrier (kJ/mol) | reaction energy (kJ/mol) | kind |
|---|---|---|---|
| CC1=C(Br)C2(N)SN2S1 | 274 ± 3 | 36 ± 3 |  |
| CC1=C(Br)C(=N)[NH+]([S-])S1 | 279 ± 9 | 101 ± 3 | [1,2] shift of a group |
| CC1=C(Br)C(=N)S[NH+]1[S-] | 305 ± 9 | 107 ± 3 | [1,2] shift of a group |
| C=C1SNSC(N)=C1Br | 368 ± 3 | 11 ± 3 | [1,5] hydrogen shift |
| Br.CC1=[C-][S+]1NSC#N | 397 ± 3 | 317 ± 3 | loss of hydrogen bromide |


**FCCOC1CO1**

| product | barrier (kJ/mol) | reaction energy (kJ/mol) | kind |
|---|---|---|---|
| O=CCOCCF | 230 ± 2 | -62 ± 2 |  |
| CC(=O)OCCF | 250 ± 9 | -190 ± 2 |  |
| C=COC1CO1.F | 277 ± 2 | 39 ± 2 | loss of hydrogen fluoride |
| C=CF.OC1CO1 | 310 ± 2 | 62 ± 2 |  |
| OC[C@@H]1OC[C@H]1F | 327 ± 2 | -37 ± 2 |  |
| OC[C@@H]1O[C@H]1CF | 335 ± 2 | -27 ± 2 |  |


**C/C=C(O)/N=C/C(C)(C)NC**

| product | barrier (kJ/mol) | reaction energy (kJ/mol) | kind |
|---|---|---|---|
| C/C=C([O-])/[NH+]=C/C(C)(C)NC | 167 ± 3 | 86 ± 3 | [1,3] hydrogen shift |


**CCC1=CCC(N)(O)O1**

| product | barrier (kJ/mol) | reaction energy (kJ/mol) | kind |
|---|---|---|---|
| CCC(=O)CCC(N)=O | 98 ± 3 | -85 ± 3 |  |
| CC/C(O)=C/CC(N)=O | 108 ± 3 | -51 ± 3 |  |
| CC/C(O)=C/CC(=N)O | 126 ± 3 | 12 ± 3 |  |
| CCC(=O)CCC(=N)O | 141 ± 3 | -29 ± 3 |  |
| CCC1=CCC(=N)O1.O | 225 ± 3 | 42 ± 3 | loss of water |


**CC(C)C1(Cl)CCCNC1**

| product | barrier (kJ/mol) | reaction energy (kJ/mol) | kind |
|---|---|---|---|
| CC(C)C1=CCC[NH2+]C1.[Cl-] | 221 ± 3 | 28 ± 3 | loss of chloride |
| CC(C)=C1CCCNC1.Cl | 235 ± 3 | 89 ± 3 | loss of hydrogen chloride |
| C=NCCCC(Cl)C(C)C | 468 ± 3 | 75 ± 3 |  |
| C=NCC(Cl)(CC)C(C)C | 491 ± 3 | 71 ± 3 |  |


**C=C(F)/C=N/OC**

| product | barrier (kJ/mol) | reaction energy (kJ/mol) | kind |
|---|---|---|---|
| CON1C=C(F)C1 | 191 ± 2 | 116 ± 2 | ring closure (ring of 4) |
| C=C(F)C(C)N=O | 298 ± 9 | 24 ± 2 | [1,3] shift of a group |
| C#C/C=N/OC.F | 338 ± 2 | 117 ± 2 | loss of hydrogen fluoride |
| C=C=C=NOC.F | 373 ± 2 | 167 ± 2 | loss of hydrogen fluoride |


**CC(O)O/C=N/P(C)O**

| product | barrier (kJ/mol) | reaction energy (kJ/mol) | kind |
|---|---|---|---|
| CC=O.CP(O)NC=O | 74 ± 3 | 9 ± 3 | loss of acetaldehyde |
| CC=O.CP(O)/N=C/O | 282 ± 3 | 61 ± 3 | loss of acetaldehyde |


**C/N=C1\CC=N1**

| product | barrier (kJ/mol) | reaction energy (kJ/mol) | kind |
|---|---|---|---|
| C=CN=C=NC | 121 ± 2 | -38 ± 2 | ring opening |


**N=C[C@@H]1C[C@@H]1CO**

| product | barrier (kJ/mol) | reaction energy (kJ/mol) | kind |
|---|---|---|---|
| N/C=C\C/C=C\O | 156 ± 2 | -22 ± 2 |  |
| CC(C=N)/C=C/O | 318 ± 9 | -28 ± 2 |  |
| C[C@@H](C=N)[C@H]1CO1 | 339 ± 2 | 29 ± 2 |  |


**CCO[C@@H](O)[C@@H](CC)CN**

| product | barrier (kJ/mol) | reaction energy (kJ/mol) | kind |
|---|---|---|---|
| CCC(C=O)CN.CCO | 210 ± 3 | 66 ± 3 | loss of ethanol |
| C=C(CC)C(O)OCC.N | 293 ± 3 | 70 ± 3 | loss of ammonia |
| CCO/C=C(\CC)CN.O | 294 ± 3 | 82 ± 3 | loss of water |
| CCCCN.CCOC=O | 375 ± 3 | 14 ± 3 |  |


**C[C@@]12OCSC[C@@H]1NO2**

| product | barrier (kJ/mol) | reaction energy (kJ/mol) | kind |
|---|---|---|---|
| CC(=O)OCSCC=N | 161 ± 9 | -212 ± 3 |  |